Computed reactions, easiest found (gas phase, electronic energies; relative to separate molecules; ±4 kJ/mol)

Start: C=C(S)/C=N/S.CC1=CC1(O)O

| product | barrier (kJ/mol) | reaction energy (kJ/mol) |
|---|---|---|
| CC1(CC(=S)/C=N/S)CC1(O)O | 80 | -185 |
| C[C@@]12CC(S)=CN(S)[C@@H]1C2(O)O | 101 | -214 |


Start: C=C=C=C(C)S.N=CC1(O)CO1

| product | barrier (kJ/mol) | reaction energy (kJ/mol) |
|---|---|---|
| C[C@@]1(S)C#CCN[C@@H]1[C@@]1(O)CO1 | 110 | 0 |
| C#C/C(NCC1(O)CO1)=C(/C)S | 118 | -93 |
| C=C=C(CC(O)(O)C=N)C(C)=S | 205 | -221 |
| C=C=C[C@@](C)(S)O[C@]1(C=N)CO1 | 208 | -63 |